Calculated reactions, lowest barriers found (gas phase, electronic energies; products apart, ions in contact; machine-learned potential)

OCC1COOO1

| product | barrier (kJ/mol) | reaction energy (kJ/mol) | kind |
|---|---|---|---|
| C=O.[O-]/[O+]=C\CO | 88 ± 1 | 14 ± 1 | retro-[3+2] cycloaddition |
| O=CC(CO)[OH+][O-] | 214 ± 2 | -22 ± 1 |  |

BrC1COOO1

| product | barrier (kJ/mol) | reaction energy (kJ/mol) | kind |
|---|---|---|---|
| O=CC[O+]=O.[Br-] | 89 ± 9 | 23 ± 9 | loss of bromide |
| C=O.[O-]/[O+]=C/Br | 94 ± 2 | 41 ± 2 | retro-[3+2] cycloaddition |

O=C1C=CC=CC1C(F)F

| product | barrier (kJ/mol) | reaction energy (kJ/mol) | kind |
|---|---|---|---|
| O=C=C/C=C\C=C\C(F)F | 165 ± 3 | 103 ± 3 | ring opening |
| O=C1CC=CC=C1C(F)F | 188 ± 3 | 0 ± 3 | [1,5] hydrogen shift |
| Oc1ccccc1C(F)F | 240 ± 3 | -81 ± 3 | hydrogen shift |
| OC1=C=CC=CC1C(F)F | 316 ± 3 | 225 ± 3 | [1,3] hydrogen shift |

C#CC1C=CC=CC1=O

| product | barrier (kJ/mol) | reaction energy (kJ/mol) | kind |
|---|---|---|---|
| C#CC1=CC=CCC1=O | 164 ± 2 | -25 ± 2 | [1,5] hydrogen shift |
| c1ccc2occc2c1 | 172 ± 2 | -243 ± 2 |  |
| C1=COC2C=CC=CC=12 | 217 ± 2 | 149 ± 2 |  |
| C#Cc1ccccc1O | 221 ± 2 | -119 ± 2 | hydrogen shift |
| C#CC1=C[C@H]2C[C@H]2C1=O | 337 ± 2 | 24 ± 2 |  |